Easiest reactions found, calculated (gas phase, no zero-point energy; relative to separate molecules; products apart, ions in contact; closed-shell steps only; from a machine-learned potential)

Reactions of NSC1=CCC(=O)O1

| product | barrier (kJ/mol) | reaction energy (kJ/mol) | kind |
|---|---|---|---|
| N=[S+][C-]1CCC(=O)O1 | 204 ± 2 | 91 ± 2 | [1,4] hydrogen shift |
| NSC(=O)/C=C\C=O | 239 ± 2 | 46 ± 2 |  |
| NSC(=O)CC=C=O | 243 ± 2 | 44 ± 2 |  |
| N.O=C1C=CC(=S)O1 | 246 ± 2 | -8 ± 2 | loss of ammonia |
| NSc1ccc(O)o1 | 321 ± 2 | 43 ± 2 | [1,3] hydrogen shift |


Reactions of CC(C#N)C(CN)CN

| product | barrier (kJ/mol) | reaction energy (kJ/mol) | kind |
|---|---|---|---|
| C[C@@H]1C(=N)NC[C@@H]1CN | 283 ± 3 | -25 ± 3 |  |
| C=C(CN)C(C)C#N.N | 294 ± 3 | 59 ± 3 | loss of ammonia |
| CC=C=N.N/C=C/CN | 309 ± 3 | 198 ± 3 |  |
| C#N.CC=C(CN)CN | 381 ± 3 | 125 ± 3 | loss of hydrogen cyanide |
| C[C@@H]1[C]NNC[C@H]1CN | 384 ± 3 | 257 ± 3 |  |


Reactions of C/C=C(/C)OCF

| product | barrier (kJ/mol) | reaction energy (kJ/mol) | kind |
|---|---|---|---|
| C/C=C(/C)F.C=O | 313 ± 2 | 64 ± 2 | loss of formaldehyde |
| C=C=CC.OCF | 332 ± 2 | 139 ± 2 |  |
| CC(=O)C(C)CF | 346 ± 2 | -69 ± 2 | [1,3] shift of a group |
| C[C@@H](F)[C@@]1(C)CO1 | 351 ± 2 | 25 ± 2 |  |


Reactions of NCC(=S)CF

| product | barrier (kJ/mol) | reaction energy (kJ/mol) | kind |
|---|---|---|---|
| N[C@@H]1S[C@@H]1CF | 155 ± 2 | -15 ± 2 |  |
| FCC1(S)CN1 | 175 ± 2 | 44 ± 2 |  |
| NC1(CF)CS1 | 218 ± 2 | -23 ± 2 |  |
| N/C=C(/S)CF | 233 ± 2 | -17 ± 2 | [1,3] hydrogen shift |
| NC/C(S)=C\F | 236 ± 2 | 5 ± 2 | [1,3] hydrogen shift |
| NCC1(F)CS1 | 264 ± 2 | -13 ± 2 |  |


Reactions of NOC1=C(N)S[C@@H]2C[C@]12O

| product | barrier (kJ/mol) | reaction energy (kJ/mol) | kind |
|---|---|---|---|
| C=C/C(O)=C(/ON)C(N)=S | 143 ± 3 | -49 ± 3 |  |
| NOC1=C(O)C=CSC1N | 179 ± 3 | -48 ± 3 |  |
| NOC1=C(N)SCCC1=O | 297 ± 3 | -126 ± 3 |  |


Reactions of C=C=C(O)OP[SiH3]

| product | barrier (kJ/mol) | reaction energy (kJ/mol) | kind |
|---|---|---|---|
| C=C([SiH3])[C-](O)[O+]=P | 37 ± 2 | 8 ± 2 | [1,4] shift of a group |
| C=C[C-](O)/[O+]=P\[SiH3] | 75 ± 2 | -3 ± 2 | [1,4] hydrogen shift |
| C=C(P[SiH3])C(=O)O | 83 ± 2 | -190 ± 2 | [1,3] shift of a group |
| C=C[C-](O)/[O+]=P/[SiH3] | 84 ± 2 | -9 ± 9 | [1,4] hydrogen shift |
| C=CC(=O)OP[SiH3] | 160 ± 2 | -185 ± 2 | [1,3] hydrogen shift |


Reactions of C[C@@H]1O[C@H]2C[C@@]12C=C=O

| product | barrier (kJ/mol) | reaction energy (kJ/mol) | kind |
|---|---|---|---|
| C[C@H]1C[C@@]1(C=O)C=C=O | 274 ± 9 | -106 ± 2 |  |
| CC=O.O=C=CC1=CC1 | 293 ± 8 | 95 ± 2 | retro-[2+2] cycloaddition |
| O=C1C[C@@H]2O[C@H]3C[C@@]23C1 | 311 ± 2 | -65 ± 2 |  |


Reactions of F[C@@H]1C[C@@H](CCl)C(CBr)=N1

| product | barrier (kJ/mol) | reaction energy (kJ/mol) | kind |
|---|---|---|---|
| ClCC1=C(CBr)N=CC1.F | 240 ± 3 | 51 ± 3 | loss of hydrogen fluoride |
| ClCC1CC=N/C1=C\Br.F | 303 ± 3 | 71 ± 3 | loss of hydrogen fluoride |
| F/C=N/[C@]1(CBr)C[C@H]1CCl | 324 ± 9 | 108 ± 3 | [1,3] shift of a group |


Reactions of C=C(Cl)C(=O)N(O)CC

| product | barrier (kJ/mol) | reaction energy (kJ/mol) | kind |
|---|---|---|---|
| CC[N+](=O)/C([O-])=C(\C)Cl | 183 ± 3 | 121 ± 9 | [1,5] hydrogen shift |
| C=C(Cl)C(=O)/N=C/C.O | 281 ± 3 | -84 ± 3 | loss of water |


Reactions of CC#CCCCC(C)(O)Cl

| product | barrier (kJ/mol) | reaction energy (kJ/mol) | kind |
|---|---|---|---|
| CC#CCCCC(C)=O.Cl | 134 ± 3 | 39 ± 3 | loss of hydrogen chloride |
| C=C=CC.C=CC(C)(O)Cl | 255 ± 3 | 122 ± 3 |  |
| C=C(Cl)CCCC#CC.O | 316 ± 3 | 77 ± 3 | loss of water |
| CC#CCCC.CC(=O)Cl | 372 ± 3 | 37 ± 3 |  |


Reactions of O=C(O)C1CN1.SC1COCS1

| product | barrier (kJ/mol) | reaction energy (kJ/mol) | kind |
|---|---|---|---|
| OC(O)(S[C@@H]1COCS1)[C@H]1CN1 | 152 ± 4 | 24 ± 4 | addition |
| O[C@@H](OS[C@H]1COCS1)[C@@H]1CN1 | 425 ± 4 | 85 ± 4 | addition |


Reactions of C=C(CF)CCN(N)S

| product | barrier (kJ/mol) | reaction energy (kJ/mol) | kind |
|---|---|---|---|
| C=C(CF)CCN([NH3+])[S-] | 135 ± 3 | 88 ± 3 | [1,3] hydrogen shift |
| C=C(CF)CCN=[NH2+].[SH-] | 153 ± 3 | 120 ± 3 | dissociation |
| C=C(CF)C/C=N/N.S | 310 ± 3 | -6 ± 3 | loss of hydrogen sulfide |